Loss of ethylene: 10 computed examples (electronic energies, gas phase; products apart; closed-shell steps only)

(barrier, reaction energy; kcal/mol)
CCC(N)(C=N)SCOC>>C=C.COCS/C(N)=C/N  60 ± 1  25 ± 1
CCN(O)C(=S)CC=S>>C=C.O/N=C(\S)CC=S  54 ± 1  28 ± 1
C=CCCC(C)(C)NC>>C=C.C=CC(C)(C)NC  82 ± 2  26 ± 1
CCC(F)=C=CCN>>C=C.NCCC#CF  67 ± 1  44 ± 1
CCN(N)COC(F)=C=O>>C=C.NNCOC(F)=C=O  79 ± 1  23 ± 1
C=NC(=O)C(CC)PC>>C=C.C=N/C(O)=C/PC  63 ± 1  37 ± 1
CCO[C@H](C)[C@@H](F)[C@@H](C)N>>C=C.C[C@@H](N)[C@H](F)[C@@H](C)O  72 ± 1  18 ± 1
CCC(C)(C)C(N)=S>>C=C.CC(C)=C(N)S  59 ± 1  42 ± 1
C/C=C(/CC)C(=O)NC>>C=C.CC=C=C(O)NC  83 ± 1  67 ± 1
CCO/C(C)=N\CO>>C=C.CC(=O)NCO  53 ± 1  -2 ± 1